O=[N+]([O-])CF with 7 partners: lowest calculated barriers found (gas phase, no zero-point energy; reactants and products apart; closed-shell steps only; from a machine-learned potential, ±0.5 kcal/mol)

trimethylphosphine: CP1(C)(C)ON(CF)O1, barrier 15.3 kcal/mol, ΔE -22.7 kcal/mol
phosphine: FCN1O[PH3]O1, barrier 27.2 kcal/mol, ΔE -5.6 kcal/mol
hydroxyborane: [O-][NH+](CF)OBO, barrier 27.2 kcal/mol, ΔE -32.2 kcal/mol
hydrogen sulfide: [O-][N+](O)(S)CF, barrier 42.9 kcal/mol, ΔE 20.1 kcal/mol
water: O.[O-]/[N+](O)=C/F, barrier 45.0 kcal/mol, ΔE 18.1 kcal/mol
trimethylamine: C[N+](C)(C)[O-].O=NCF, barrier 58.4 kcal/mol, ΔE 37.5 kcal/mol
hydrogen cyanide: O=NO/C=N\CF, barrier 67.1 kcal/mol, ΔE -12.7 kcal/mol